Easiest reactions found, calculated (gas phase, no zero-point energy; products apart; closed-shell steps only)

reaction, barrier, reaction energy (eV)
CSC1=C(C)C=C(C)C1>>CSC1=CC(C)C=C1C,1.38 ± 0.03,0.15 ± 0.03
CSC1=C(C)C=C(C)C1>>CSC1C=C(C)C=C1C,1.48 ± 0.03,0.13 ± 0.03
CSC1=C(C)C=C(C)C1>>CC1=C[C@@]2(C)S[C@@]2(C)C1,2.72 ± 0.03,-0.12 ± 0.03
CSC1=C(C)C=C(C)C1>>CC1=C[C@@H](C)C[C@]12CS2,3.07 ± 0.03,0.02 ± 0.03
CSC1=C(C)C=C(C)C1>>C=C1C=C(C)C(SC)C1,3.16 ± 0.03,0.08 ± 0.03
CN1C(O)C1(C)C>>C[C-](C)/[N+](C)=C\O,2.26 ± 0.02,1.37 ± 0.02
CN1C(O)C1(C)C>>CNC(C)(C)C=O,2.48 ± 0.09,-0.66 ± 0.02
CN1C(O)C1(C)C>>C=NC(C)(C)CO,2.51 ± 0.02,-0.49 ± 0.02
CN1C(O)C1(C)C>>CNC(O)=C(C)C,3.91 ± 0.09,-0.59 ± 0.02
CCO[C@@H](C)[C@@H](C)CBr>>Br.C=C(C)C(C)OCC,2.44 ± 0.03,0.80 ± 0.03
CCO[C@@H](C)[C@@H](C)CBr>>Br.CCOC(C)=C(C)C,2.85 ± 0.03,0.78 ± 0.03
CCO[C@@H](C)[C@@H](C)CBr>>CC.CC(=O)C(C)CBr,3.89 ± 0.09,-0.04 ± 0.03
CCO[C@@H](C)[C@@H](C)CBr>>C.CCO/C=C(\C)CBr,4.87 ± 0.03,0.75 ± 0.03
C#C/C(=C\O)ON>>C=C=C(C=O)ON,1.65 ± 0.02,-0.34 ± 0.02
C#C/C(=C\O)ON>>C=C=C=CO.N=O,2.45 ± 0.02,1.39 ± 0.02
C=C[C@@]1(C)C[C@@H]1C>>C/C=C(C)\C=C\C,2.53 ± 0.09,-0.55 ± 0.01
C=C[C@@]1(C)C[C@@H]1C>>C=C(C)/C(C)=C\C,2.58 ± 0.09,-0.43 ± 0.01
C=C[C@@]1(C)C[C@@H]1C>>C=CC(=C)CCC,2.77 ± 0.09,-0.38 ± 0.01
C=C[C@@]1(C)C[C@@H]1C>>C[C@H]1CC12C[C@@H]2C,3.67 ± 0.09,0.53 ± 0.01
FCC1=CCS[SiH2]C1>>C=CC(CF)C[SiH]=S,2.22 ± 0.03,0.34 ± 0.02
FCC1=CCS[SiH2]C1>>C=C(C[SiH2]F)C1CS1,2.26 ± 0.03,-0.67 ± 0.02
FCC1=CCS[SiH2]C1>>C=C/C(=C\[SiH2]S)CF,2.87 ± 0.03,0.65 ± 0.02
FCC1=CCS[SiH2]C1>>C=C1C=CS[SiH2]C1.F,3.12 ± 0.02,0.27 ± 0.02
NC(N)=C=CO>>NC(N)=CC=O,1.49 ± 0.02,-1.63 ± 0.02
NC(N)=C=CO>>C#CC(=N)N.O,1.58 ± 0.02,0.41 ± 0.02
NC(N)=C=CO>>NC([NH3+])=C=C[O-],1.58 ± 0.02,1.52 ± 0.02
NC(N)=C=CO>>N=C(N)/C=C\O,1.61 ± 0.02,-1.50 ± 0.02
NC(N)=C=CO>>[NH-]C([NH3+])=C=CO,2.28 ± 0.02,1.61 ± 0.02
NC(N)=C=CO>>C#CC(N)(N)O,2.67 ± 0.02,0.10 ± 0.02
NC(N)=C=CO>>N=C(N)C#CO.[H][H],3.05 ± 0.02,1.51 ± 0.02
CN1CC2=C(CN2)N1C>>C=C1C(=N)CN(C)N1C,1.33 ± 0.03,-1.84 ± 0.03
CN1CC2=C(CN2)N1C>>C/N=C1/CNC12CN2C,1.49 ± 0.09,-1.09 ± 0.03
CSSN(C)O>>C=NSSC.O,2.30 ± 0.09,-0.89 ± 0.02
CSSN(C)O>>CN=O.CSS,2.40 ± 0.09,0.90 ± 0.02
CC(=O)C1C=CC(C2CC2)=[NH+]1>>CC(=O)[NH+]1C=CC=C1C1CC1,1.36 ± 0.03,1.07 ± 0.03
CC(=O)C1C=CC(C2CC2)=[NH+]1>>CC(=O)C1C=CC(=C2CC2)[NH2+]1,2.63 ± 0.04,1.00 ± 0.03
CNC([SiH3])=C=C=O>>C/N=C(\[SiH3])C=C=O,1.86 ± 0.02,-0.12 ± 0.02
CNC([SiH3])=C=C=O>>CNC(=[SiH2])C=C=O,2.01 ± 0.02,0.67 ± 0.02
CNC([SiH3])=C=C=O>>C=N.O=CC#C[SiH3],2.70 ± 0.02,1.29 ± 0.02
CNC([SiH3])=C=C=O>>CNC1=C(C=O)[SiH2]1,2.79 ± 0.02,0.11 ± 0.02
CNC([SiH3])=C=C=O>>CNC(=[SiH2])C#CO,3.08 ± 0.02,1.98 ± 0.02
CNC([SiH3])=C=C=O>>C/N=C(/[SiH3])C#CO,4.07 ± 0.02,1.24 ± 0.02
CC/C(S)=C\Br>>CCC(=S)CBr,2.23 ± 0.02,-0.16 ± 0.02
CC/C(S)=C\Br>>C/C=C(\S)CBr,3.48 ± 0.02,-0.14 ± 0.02
CC/C(S)=C\Br>>CC=C=CBr.S,3.75 ± 0.02,1.47 ± 0.02